Computed reactions, easiest found (gas phase, electronic energies; relative to separate molecules; products apart, ions in contact; closed-shell steps only)

# C/N=N/C(=[B-]=C=O)C#[O+]
* CN1N=C(C#[O+])[B-]1=C=O, ΔE -29 ± 2 kcal/mol; activation energy 11 ± 2 kcal/mol
# N#COP1CS1
* O=C=NP1CS1, ΔE -24 ± 1 kcal/mol; activation energy 37 ± 1 kcal/mol
* C1=PS1.N=C=O, ΔE +27 ± 1 kcal/mol; activation energy 50 ± 1 kcal/mol
* N#COPC=S, ΔE +27 ± 1 kcal/mol; activation energy 61 ± 1 kcal/mol
# C#C/C=C/C(C)N
* C#C/C=[C-]/C(C)[NH3+], ΔE +68 ± 1 kcal/mol; activation energy 70 ± 1 kcal/mol
* C#CC[C@@H]1N[C@H]1C, ΔE +12 ± 1 kcal/mol; activation energy 73 ± 1 kcal/mol
* C=C=C[C@@H]1C[C@H]1N, ΔE +8 ± 1 kcal/mol; activation energy 81 ± 1 kcal/mol
* C=C=C/C=C(\C)N, ΔE -8 ± 1 kcal/mol; activation energy 81 ± 1 kcal/mol
* C/C=C/C=C=CN, ΔE -4 ± 1 kcal/mol; activation energy 88 ± 1 kcal/mol
# OCN1OCCO1
* O/C=N/OCCO, ΔE -33 ± 1 kcal/mol; activation energy 52 ± 1 kcal/mol
* O/C=N\OCCO, ΔE -38 ± 1 kcal/mol; activation energy 54 ± 1 kcal/mol
* ON1COCCO1, ΔE +3 ± 1 kcal/mol; activation energy 73 ± 1 kcal/mol
* C1CO1.O=NCO, ΔE +15 ± 1 kcal/mol; activation energy 75 ± 1 kcal/mol
# O[C@@H]1[C@@H]2CNP1BN2
* O[C@H]1PN2BN[C@H]1C2, ΔE -3 ± 1 kcal/mol; activation energy 59 ± 1 kcal/mol
* O=CC1CNPBN1, ΔE +6 ± 1 kcal/mol; activation energy 69 ± 1 kcal/mol
* BNC1CNP=C1O, ΔE +15 ± 1 kcal/mol; activation energy 70 ± 2 kcal/mol
* O=CP1BNCCN1, ΔE +1 ± 1 kcal/mol; activation energy 87 ± 1 kcal/mol
# SC1C=CSNC1
* C=N.S=C/C=C/S, ΔE +28 ± 1 kcal/mol; activation energy 45 ± 1 kcal/mol
* C=N.S=C/C=C\S, ΔE +28 ± 1 kcal/mol; activation energy 46 ± 1 kcal/mol
* [S-]C1CC=[S+]NC1, ΔE +48 ± 2 kcal/mol; activation energy 49 ± 1 kcal/mol
* C1NSC[C@H]2S[C@@H]12, ΔE +1 ± 1 kcal/mol; activation energy 57 ± 1 kcal/mol
* N=CC(S)CC=S, ΔE +8 ± 1 kcal/mol; activation energy 71 ± 1 kcal/mol
* CNS/C=C\C=S, ΔE +18 ± 1 kcal/mol; activation energy 103 ± 1 kcal/mol
# Cc1[nH]c(=O)n(O)c1C
* CC(=N)/C(C)=N\C(=O)O, ΔE -21 ± 1 kcal/mol; activation energy 32 ± 1 kcal/mol
* Cc1nc(O)n(O)c1C, ΔE +11 ± 1 kcal/mol; activation energy 55 ± 1 kcal/mol
* C=C=C(C)N(O)C(N)=O, ΔE +36 ± 1 kcal/mol; activation energy 93 ± 1 kcal/mol
# C=C(C)NC(Br)CC
* C=C(C)/[NH+]=C/CC.[Br-], ΔE +9 ± 1 kcal/mol; activation energy 21 ± 1 kcal/mol
* C/C=C\Br.CC(C)=N, ΔE +21 ± 1 kcal/mol; activation energy 66 ± 1 kcal/mol
* CCC(Br)N=C(C)C, ΔE -1 ± 1 kcal/mol; activation energy 68 ± 1 kcal/mol
# CCC(=N)[SiH3].O=C=CCCCl
* C/C=C(/[SiH3])NC(=O)CCCCl, ΔE -47 ± 1 kcal/mol; activation energy 27 ± 1 kcal/mol
* CCC([SiH3])NC(=O)/C=C/CCl, ΔE -35 ± 1 kcal/mol; activation energy 29 ± 1 kcal/mol
* CCC(N)([SiH3])C(=O)/C=C/CCl, ΔE -25 ± 1 kcal/mol; activation energy 36 ± 1 kcal/mol
* CC/C([SiH3])=N/C(=O)CCCCl, ΔE -35 ± 1 kcal/mol; activation energy 38 ± 1 kcal/mol
* CC(C(=N)[SiH3])C(=O)CCCCl, ΔE -32 ± 1 kcal/mol; activation energy 56 ± 1 kcal/mol
# N=C=C(/C=C\S)CCl
* N=C/C(=C\C=S)CCl, ΔE -7 ± 1 kcal/mol; activation energy 22 ± 1 kcal/mol
* C=C(C#N)/C=C\S.Cl, ΔE -8 ± 1 kcal/mol; activation energy 33 ± 1 kcal/mol
* N=C1[C@@H](C=S)[C@@H]1CCl, ΔE +12 ± 1 kcal/mol; activation energy 34 ± 1 kcal/mol
* N=C1C(CCl)=CC1S, ΔE -1 ± 1 kcal/mol; activation energy 35 ± 1 kcal/mol
* N#C/C(=C\CS)CCl, ΔE -23 ± 1 kcal/mol; activation energy 44 ± 1 kcal/mol
# CCO/C(CC)=C(\O)CS
* C=C.CCC(=O)C(O)CS, ΔE +8 ± 1 kcal/mol; activation energy 46 ± 1 kcal/mol
* CCO[C@@H](CC)[C@]1(O)CS1, ΔE -1 ± 1 kcal/mol; activation energy 47 ± 1 kcal/mol
* C=C(O)/C(=C/C)OCC.S, ΔE +18 ± 1 kcal/mol; activation energy 53 ± 1 kcal/mol
* CCO/C(CS)=C(\O)CC, ΔE +1 ± 1 kcal/mol; activation energy 58 ± 2 kcal/mol
* C=C.CC/C(O)=C(/O)CS, ΔE +15 ± 1 kcal/mol; activation energy 69 ± 1 kcal/mol
* CC=C=C(O)CS.CCO, ΔE +33 ± 1 kcal/mol; activation energy 83 ± 1 kcal/mol
* CCOC(=C=O)CC.CS, ΔE +30 ± 1 kcal/mol; activation energy 100 ± 1 kcal/mol
# NCCCC(Cl)OC=O
* Cl.NCC/C=C\OC=O, ΔE +19 ± 1 kcal/mol; activation energy 51 ± 1 kcal/mol
* Cl.NCC/C=C/OC=O, ΔE +19 ± 1 kcal/mol; activation energy 52 ± 1 kcal/mol
* NCC/C=C\Cl.O=CO, ΔE +16 ± 1 kcal/mol; activation energy 55 ± 1 kcal/mol
* Cl.OC1NCCC=CO1, ΔE +22 ± 1 kcal/mol; activation energy 70 ± 1 kcal/mol
* C=CCC(Cl)OC=O.N, ΔE +15 ± 1 kcal/mol; activation energy 71 ± 1 kcal/mol
* NCC/C=C/Cl.O=CO, ΔE +16 ± 1 kcal/mol; activation energy 71 ± 1 kcal/mol
* N[C@@H](C=O)CC[C@H](O)Cl, ΔE +6 ± 1 kcal/mol; activation energy 91 ± 1 kcal/mol